Isomers, calculated energies in kJ/mol (electronic energies, gas phase; best shapes found; machine-learned potential, ±2 kJ/mol)

CC1(O)C=CN=C1 < CC(=O)C1CC=N1 < CC(=O)C1C=NC1 < C=C(O)C1C=NC1 < C=C(O)C1C=CN1 < C/C(O)=C1/C=CN1 < C[C@@]1(O)[C@H]2C=N[C@H]21
0, 36, 45, 91, 110, 121, 175

C[C@H]1C(=N)ON[C@@]1(C)CN < C/C(=C\N)C(C)C(=N)ON < C[C@H]([C]N)[C@H](C)C(=N)ON < C[C@@H](C(=N)ON)[C@H](C)[C]N
0, 47, 187, 192

O=C1CCOCC1F < F/C=C1\CCOCO1 < C=C/C(=C\F)OCO < OCOCC=C=CF < OCOCCC#CF < FCC1=[O+][CH-]OCC1
0, 72, 107, 186, 238, 246

C/C(CCC#N)=C(/Cl)CCN < C[C@H]1C[C@H](C#N)[C@]1(Cl)CCN < C[C@H]1CC=C=N[C@]1(Cl)CCN
0, 15, 175